[R]c1ccc[nH]1 with formonitrile oxide ([3+2] cycloaddition): calculated barriers for 9 substituents R (electronic energies, gas phase; relative to separate molecules; lowest routes found; machine-learned potential, ±0.8 kcal/mol)

R = propynyl: C#[N+][O-].CC#Cc1ccc[nH]1 → CC#CC1=C[C@@H]2C=NO[C@@H]2N1

barrier, reaction energy (kcal/mol)
R = methyl, 16.3, -28.3
R = propynyl, 17.4, -25.3
R = dimethylphosphino, 17.5, -25.4
R = chloro, 17.5, -27.6
R = acetoxy, 18.3, -28.1
R = difluoromethyl, 18.4, -24.6
R = vinyl, 18.5, -26.9
R = oxiranyl, 19.6, -24.8
R = acetyl, 22.8, -21.5